Calculated reactions, lowest barriers found (gas phase, no zero-point energy; reactants and products apart; closed-shell steps only; from a machine-learned potential)

Reactant: C[C@@H]([SiH2]O)[C@H]1CN1
Product: CC(CC=N)[SiH2]O
Barrier: 263 ± 9 kJ/mol
Reaction energy: -70 ± 2 kJ/mol

Reactant: C[C@@H]([SiH2]O)[C@H]1CN1
Product: CC(/C=C/N)[SiH2]O
Barrier: 273 ± 2 kJ/mol
Reaction energy: -53 ± 2 kJ/mol

Reactant: C[C@@H]([SiH2]O)[C@H]1CN1
Product: C/C(=C\CN)[SiH2]O
Barrier: 277 ± 2 kJ/mol
Reaction energy: -34 ± 2 kJ/mol

Reactant: C[C@@H]([SiH2]O)[C@H]1CN1
Product: C=NCC(C)[SiH2]O
Barrier: 286 ± 2 kJ/mol
Reaction energy: -36 ± 2 kJ/mol

Reactant: C[C@@H]([SiH2]O)[C@H]1CN1
Product: C/N=C/C(C)[SiH2]O
Barrier: 293 ± 2 kJ/mol
Reaction energy: -42 ± 2 kJ/mol

Reactant: C[C@@H]([SiH2]O)[C@H]1CN1
Product: C[C@@H]1[C@@H](C)N[Si@@H]1O
Barrier: 302 ± 9 kJ/mol
Reaction energy: -152 ± 2 kJ/mol

Reactant: C[C@@H]([SiH2]O)[C@H]1CN1
Product: CCC1CN1.O=[SiH2]
Barrier: 322 ± 2 kJ/mol
Reaction energy: +194 ± 2 kJ/mol

Reactant: C[C@@H]([SiH2]O)[C@H]1CN1
Product: CCC1CN1[SiH2]O
Barrier: 416 ± 2 kJ/mol
Reaction energy: -58 ± 2 kJ/mol

Reactant: CC(C)=C(P)CO
Product: C=C(C)C(=P)CO.[H][H]
Barrier: 237 ± 2 kJ/mol
Reaction energy: +134 ± 2 kJ/mol

Reactant: CC(C)=C(P)CO
Product: C=C(C)C(=C)P.O
Barrier: 263 ± 2 kJ/mol
Reaction energy: +36 ± 2 kJ/mol

Reactant: CC(C)=C(P)CO
Product: C=C(P)C(C)(C)O
Barrier: 280 ± 2 kJ/mol
Reaction energy: -13 ± 2 kJ/mol

Reactant: CC(C)=C(P)CO
Product: CC(C)C1(P)CO1
Barrier: 300 ± 2 kJ/mol
Reaction energy: +43 ± 2 kJ/mol

Reactant: CC(C)=C(P)CO
Product: CC(C)/C(P)=C/O
Barrier: 306 ± 2 kJ/mol
Reaction energy: -25 ± 2 kJ/mol

Reactant: CC(C)=C(P)CO
Product: C=O.CC(C)=CP
Barrier: 345 ± 2 kJ/mol
Reaction energy: +75 ± 2 kJ/mol

Reactant: C=C=C(O)OCCC
Product: C=CC(=O)OCCC
Barrier: 152 ± 1 kJ/mol
Reaction energy: -183 ± 1 kJ/mol

Reactant: C=C=C(O)OCCC
Product: C=CC.C=CC(=O)O
Barrier: 153 ± 1 kJ/mol
Reaction energy: -118 ± 1 kJ/mol

Reactant: C=C=C(O)OCCC
Product: C=C[C-](O)/[O+]=C/CC
Barrier: 172 ± 1 kJ/mol
Reaction energy: +95 ± 8 kJ/mol

Reactant: C=C=C(O)OCCC
Product: C=C=C=O.CCCO
Barrier: 191 ± 1 kJ/mol
Reaction energy: +60 ± 1 kJ/mol

Reactant: C=C=C(O)OCCC
Product: CC#CO.CCC=O
Barrier: 213 ± 1 kJ/mol
Reaction energy: +58 ± 1 kJ/mol

Reactant: BNCC(=C)C.N=C1[C@H]2N[C@@H]12
Product: BNCC(=C)C[C@@]1(N)[C@@H]2N[C@@H]21
Barrier: 148 ± 3 kJ/mol
Reaction energy: -118 ± 3 kJ/mol

Reactant: CC/C(N)=C(\N=N)SC
Product: C/C=C(N)\C(=N/N)SC
Barrier: 125 ± 3 kJ/mol
Reaction energy: +6 ± 3 kJ/mol

Reactant: CC/C(N)=C(\N=N)SC
Product: CCC1(N)NN=C1SC
Barrier: 129 ± 3 kJ/mol
Reaction energy: +37 ± 3 kJ/mol

Reactant: CC/C(N)=C(\N=N)SC
Product: CC/C(N)=[C-]/[SH+]C.N#N
Barrier: 166 ± 3 kJ/mol
Reaction energy: +88 ± 3 kJ/mol

Reactant: CC/C(N)=C(\N=N)SC
Product: C=[S+]/C([N-]N)=C(\N)CC
Barrier: 200 ± 3 kJ/mol
Reaction energy: +195 ± 3 kJ/mol

Reactant: CC/C(N)=C(\N=N)SC
Product: CS/C(=N/N)C1(N)CC1
Barrier: 212 ± 3 kJ/mol
Reaction energy: +51 ± 3 kJ/mol

Reactant: CC/C(N)=C(\N=N)SC
Product: C.CCC(=N)C(=S)N=N
Barrier: 290 ± 3 kJ/mol
Reaction energy: +105 ± 3 kJ/mol

Reactant: CC/C(N)=C(\N=N)SC
Product: C=C(N)/C(=N\NC)SC
Barrier: 304 ± 3 kJ/mol
Reaction energy: +31 ± 3 kJ/mol

Reactant: CC/C(N)=C(\N=N)SC
Product: CSC1=NNCCC1N
Barrier: 369 ± 3 kJ/mol
Reaction energy: -38 ± 3 kJ/mol

Reactant: O/C(S)=N\C(O)S
Product: O=C(S)/N=C/O.S
Barrier: 74 ± 2 kJ/mol
Reaction energy: -5 ± 2 kJ/mol